Dissociation, calculated (electronic energies, gas phase; products apart, ions in contact; machine-learned potential)

(reaction energy, barrier; eV)
N#CC/N=C(\[O-])O | C=NC(=O)O.[C-]#N | +1.31 ± 0.02 | 1.34 ± 0.02
O=C1C=CC([O-])(F)C(Cl)=C1 | O=C1C=CC(=O)C(Cl)=C1.[F-] | +0.55 ± 0.03 | 0.80 ± 0.03
FC(F)(F)OC1C=CNC=C1 | [O-]C(F)(F)F.c1cc[nH+]cc1 | +0.36 ± 0.03 | 0.38 ± 0.03
C=[B-](S)C#[O+] | C=BS.[C-]#[O+] | +0.72 ± 0.02 | 0.81 ± 0.02
CC(C)SC(C)(N)Br | CC(=[NH2+])SC(C)C.[Br-] | +0.10 ± 0.03 | 0.60 ± 0.02
C[C@@H](O)[C@@H](NCBr)[C@H](O)CO | C=[NH+][C@@H]([C@H](O)CO)[C@@H](C)O.[Br-] | +0.31 ± 0.03 | 0.85 ± 0.03